Addition: 25 computed examples (gas phase, electronic energies; relative to separate molecules; closed-shell steps only; from a machine-learned potential)

(reaction energy, barrier; kcal/mol)
- FC1C/C1=C\Cl.S=C1COCS1 → F[C@H]1C=C1[C@@H](Cl)[C@@]1(S)COCS1: -9.0 ± 0.8, 37.4 ± 0.8
- C=C1CC1CN.Fc1cncs1 → C=C1C[C@H]1CN[C@@H]1NC=C(F)S1: 1.3 ± 0.8, 47.3 ± 0.9
- CN(C)CS.ClC1=C2CC2=CO1 → CN(C)CS[C@H]1O[C@H](Cl)C2=C1C2: -16.0 ± 0.8, 32.3 ± 0.9
- C=C(N)/N=N/C.C[C@H]1O[Si@H]1Br → C/N=N/[C@](C)(N)[C@]1(C)O[Si@H]1Br: -24.0 ± 0.8, 43.5 ± 2.1
- C#COCCO.CC[SiH](C)F → C=C(OCCO)[Si](C)(F)CC: -56.5 ± 0.8, 45.1 ± 0.8
- NCNSCCl.O=c1cco[nH]1 → NCN(SCCl)C1(O)C=CON1: 4.2 ± 0.8, 44.2 ± 0.9
- NC#CCON.S=C1C=C1 → NOCC#CNC1C=C1S: -12.1 ± 0.7, 20.3 ± 0.7
- NC#CC(=O)S.SSCC1CC1 → NC(=C=C(O)S)C1(CSS)CC1: -12.9 ± 0.9, 57.8 ± 0.8
- O=c1cccco1.Oc1ccno1 → O=C1ON=C[C@H]1[C@@H]1CC=COC1=O: -17.4 ± 0.9, 35.3 ± 0.9
- C=C1CC1CN.Fc1cncs1 → C=C1C[C@]1(CN)[C@@]1(F)C=NCS1: -14.8 ± 0.8, 60.2 ± 0.8
- C=C(C)C(C)Br.CC1=CCC1C → C=C1[C@@H](C(C)(C)[C@@H](C)Br)C[C@H]1C: -22.5 ± 0.8, 42.0 ± 0.9
- CC1(F)C=N1.NC([SiH3])=C=S → CC1(F)CN1C(=S)C(N)=[SiH2]: -24.2 ± 0.7, 36.7 ± 0.7
- C=C1C=C(C)N1.NCCC(=S)S → C=C1CC(C)(SC(=S)CCN)N1: -31.6 ± 0.8, 10.9 ± 0.8
- CC1C=CCC1.CN1N/C1=N/F → C[C@H]1CC[C@H](N(F)C2=NN2C)C1: -13.9 ± 0.8, 33.9 ± 0.9
- C=C1CC=CP1.C=CCC → CCC(C)CC1=PC=CC1: -33.6 ± 0.7, 23.0 ± 0.7
- C/C(=C\Br)NO.[SiH3]/C=C1\CN1 → C/C(=C\Br)N(O)C1(C[SiH3])CN1: -30.0 ± 0.8, 40.1 ± 0.8
- C=C=C(F)CC.CN1CC1S → CC/C(F)=C\CSC1CN1C: -38.6 ± 0.8, 30.2 ± 2.1
- C=C=C(P)Cl.CCC=C=C=O → C=C=C(Cl)PC(C=C=O)CC: -38.8 ± 0.8, 51.5 ± 0.8
- N=CC1(O)N=N1.O=CN1CCC1 → N=CC1(OC(O)N2CCC2)N=N1: 3.2 ± 0.8, 22.7 ± 0.8
- C=C1CC=CP1.C=CCC → C=C1CC(CCCC)C=P1: -28.4 ± 0.7, 24.3 ± 0.7
- C/C=N/OC#N.O=C(Br)C(O)F → C[C@H](NOC#N)O[C@@H](F)C(=O)Br: -3.8 ± 0.8, 38.5 ± 0.8
- CC(=O)C(F)=S.CC(C#N)CO → C/C(O)=C(\F)S[C@H](O)[C@H](C)C#N: -13.0 ± 0.8, 49.5 ± 2.2
- CC(F)=C=C=O.NSCCC=O → C/C(F)=C/C(=O)O/C=C/CSN: -37.5 ± 0.8, 29.2 ± 0.8
- C1=NSCCN1.FC1(Br)C=CC1 → F[C@@]1(Br)C[C@H](N2C=NSCC2)C1: -25.3 ± 0.8, 48.0 ± 0.8
- CC1=NCS1.FC1NOC1=S → C[C@]1(S[C@@H]2ON[C@@H]2F)N=CS1: -6.7 ± 0.8, 37.4 ± 0.8